Lowest calculated barriers found (electronic energies, gas phase; relative to the pair in contact; closed-shell steps only; from a machine-learned potential)

reaction, barrier, reaction energy (eV)
NCC1=CCC1.[Br-] -> NC/[C-]=C/CCBr | 3.78 ± 0.09 | 2.43 ± 0.02
C=[NH2+].[SiH3]C1=CCC1 -> [NH3+]CC1CC=C1[SiH3] | 0.33 ± 0.02 | -1.16 ± 0.02
C=[NH2+].[SiH3]C1=CCC1 -> C=[NH+]C1([SiH3])CCC1 | 1.20 ± 0.02 | -1.09 ± 0.02